Isomers by computed energy, kcal/mol (gas phase, no zero-point energy; best shapes found; ±0.5 kcal/mol)

CC(=O)CCN=O < C=NOC(C)C=O < C[C@@H]1O[C@H]1/C=N/O ≈ CC(O)/C=C/N=O < CC(O)/C=C\N=O < C=CC(O)CN=O < C=COC(C)N=O < C[C@@H]1O[C@H]1CN=O
0, 2, 14, 14, 15, 20, 23, 28